Isomers by computed energy, kJ/mol (gas phase, electronic energies; best shapes found; machine-learned potential, ±2 kJ/mol)

ONC(=S)CNPF < ONC1(F)CNPS1 < O/N=C(\F)CNPS < O/N=C(/F)CNPS
0, 64, 85, 91